Calculated reaction energies (gas phase, electronic energies; products apart; closed-shell steps only)

{
 "reactant": "O=C(CS)SCc1ccc(C(F)(F)F)cc1",
 "reactions_kcal_mol": [
  {
   "product": "O=C1CS[C@@H]2C=C(C(F)(F)F)C=C[C@H]2CS1",
   "reaction_energy": 22.1,
   "error": 1.1
  },
  {
   "product": "C=S.O=CSCc1ccc(C(F)(F)F)cc1",
   "reaction_energy": 31.7,
   "error": 1.1
  }
 ]
}

---

{
 "reactant": "CC(=O)CCC(=O)SCOC(C)=O",
 "reactions_kcal_mol": [
  {
   "product": "C=O.CC(=O)CCC(=S)OC(C)=O",
   "reaction_energy": 36.0,
   "error": 0.9,
   "type": "loss of formaldehyde"
  },
  {
   "product": "CC(=O)OCSC1=CCC(C)(O)O1",
   "reaction_energy": 14.5,
   "error": 0.9
  },
  {
   "product": "CC(=O)OCSC1(O)CC=C(C)O1",
   "reaction_energy": 11.1,
   "error": 0.9
  },
  {
   "product": "C=C1CCC(O)(SCOC(C)=O)O1",
   "reaction_energy": 12.3,
   "error": 0.9
  },
  {
   "product": "CC(=O)C/C=C(\\O)SCOC(C)=O",
   "reaction_energy": 16.7,
   "error": 0.9,
   "type": "[1,3] hydrogen shift"
  },
  {
   "product": "C=C=O.CC(=O)CCC(=O)SCO",
   "reaction_energy": 35.5,
   "error": 0.9,
   "type": "loss of ketene"
  },
  {
   "product": "CC(=O)CCC(=O)SC=O.C[C]O",
   "reaction_energy": 76.9,
   "error": 0.9
  }
 ]
}

---

{
 "reactant": "CSC(=O)CC1CCC1",
 "reactions_kcal_mol": [
  {
   "product": "COC(=S)CC1CCC1",
   "reaction_energy": 13.6,
   "error": 0.6,
   "type": "[1,3] shift of a group"
  },
  {
   "product": "C=CC(C)CC(=O)SC",
   "reaction_energy": -4.5,
   "error": 0.6
  },
  {
   "product": "CCC/C=C\\C(=O)SC",
   "reaction_energy": -5.1,
   "error": 0.6
  },
  {
   "product": "CSCC1CCC1.[C-]#[O+]",
   "reaction_energy": 14.4,
   "error": 0.6,
   "type": "loss of carbon monoxide"
  },
  {
   "product": "C=S.O=CCC1CCC1",
   "reaction_energy": 40.4,
   "error": 0.6
  }
 ]
}

---

{
 "reactant": "C=CCCSC(C)=O",
 "reactions_kcal_mol": [
  {
   "product": "C=CC=C.CC(O)=S",
   "reaction_energy": 24.1,
   "error": 0.6,
   "type": "loss of butadiene"
  },
  {
   "product": "C=C1OCCCCS1",
   "reaction_energy": 11.1,
   "error": 0.6
  },
  {
   "product": "CC(=O)SCC1CC1",
   "reaction_energy": 5.4,
   "error": 0.6
  },
  {
   "product": "C=C1CCSC1(C)O",
   "reaction_energy": -0.2,
   "error": 0.6
  }
 ]
}